[1,3] hydrogen shift, calculated barrier and reaction energy (gas phase, no zero-point energy; closed-shell steps only; from a machine-learned potential)

barrier, reaction energy in kJ/mol
C=C(O)C1C=CCO1 | CC(=O)C1C=CCO1 | 250 ± 1 | -45 ± 1
O=C1NBC2=C1C2 | OC1=NBC2=C1C2 | 255 ± 2 | 130 ± 2
C/C=C1/NC=C1Br | CCC1=NC=C1Br | 289 ± 2 | 88 ± 2
CC(=O)C1CSC1 | C=C(O)C1CSC1 | 292 ± 2 | 44 ± 2
CC/C=N/C(C)CN(C)S | C/C=C/NC(C)CN(C)S | 296 ± 3 | 20 ± 3
C/C=C1/CNC(=N)C1F | C/C=C1/CNC(N)=C1F | 315 ± 3 | 29 ± 3